Computed reactant, transition state and product (electronic energies, gas phase; from a machine-learned potential, ±0.6 kcal/mol)

C[O-].FCC1CO1 → CO.FC[C-]1CO1 (hydrogen transfer between molecules)

15
reactant, positions in Å
C 0.8 0.6 -1.3
F 1.5 -0.1 -2.3
C -0.5 0.1 -0.9
C -0.9 -1.3 -1.4
O -1.4 -0.1 -2.0
H 1.4 0.6 -0.4
H 0.7 1.7 -1.6
H -0.9 0.5 -0.0
H -0.2 -1.9 -1.9
H -1.6 -1.8 -0.7
C 0.2 0.4 2.4
O 0.6 1.3 1.5
H -0.7 0.7 3.0
H 1.0 0.3 3.3
H 0.0 -0.6 2.1

15
transition state, 8.2 kcal/mol above the reactant
C 1.3 0.5 -1.5
F 1.7 -0.1 -2.7
C 0.1 0.1 -0.8
C -0.5 -1.2 -1.2
O -1.1 -0.0 -1.7
H 2.2 0.4 -0.8
H 1.2 1.6 -1.8
H -0.1 0.8 0.5
H 0.0 -1.8 -2.0
H -1.1 -1.8 -0.5
C -0.7 0.4 2.4
O -0.2 1.3 1.5
H -1.8 0.6 2.6
H -0.2 0.5 3.4
H -0.6 -0.6 2.1

15
product, 7.9 kcal/mol relative to the reactant
C 1.4 0.5 -1.5
F 1.7 -0.2 -2.7
C 0.2 0.1 -0.8
C -0.4 -1.2 -1.2
O -1.0 -0.0 -1.7
H 2.2 0.4 -0.9
H 1.3 1.6 -1.9
H -0.1 0.9 0.7
H 0.1 -1.8 -1.9
H -1.0 -1.7 -0.4
C -0.8 0.3 2.4
O -0.3 1.3 1.6
H -1.9 0.4 2.6
H -0.3 0.3 3.4
H -0.6 -0.7 2.0

Changing bonds at start, saddle and product (Å; atoms numbered as listed): C3-H8 1.08, 1.50, 1.70; H8-O12 2.32, 1.14, 1.05


CN(CC(N)N)SCN → CNCC(N)N.NC=S

23
reactant, positions in Å
C 0.1 -1.1 -1.8
N 0.1 0.0 -0.9
C 1.1 -0.1 0.1
C 0.8 -1.2 1.1
N -0.5 -1.1 1.8
N 1.8 -1.3 2.1
S 0.2 1.6 -1.7
C -1.5 2.1 -1.4
N -1.9 2.3 0.0
H -0.7 -0.9 -2.6
H -0.1 -2.0 -1.3
H 1.1 -1.2 -2.3
H 2.1 -0.3 -0.3
H 1.2 0.8 0.7
H 0.8 -2.2 0.6
H -0.6 -0.2 2.3
H -1.2 -1.0 1.0
H 1.6 -2.0 2.8
H 1.9 -0.4 2.6
H -1.6 3.1 -1.9
H -2.2 1.4 -1.9
H -1.7 1.4 0.5
H -1.2 3.0 0.5

23
transition state, 54.7 kcal/mol above the reactant
C 0.2 -0.9 -2.0
N 0.3 0.1 -0.9
C 1.0 -0.3 0.3
C 0.4 -1.5 1.0
N -1.0 -1.3 1.4
N 1.3 -1.8 2.1
S 0.6 1.8 -1.5
C -1.1 2.2 -1.0
N -1.4 3.1 0.0
H -0.4 -0.5 -2.8
H -0.1 -1.8 -1.6
H 1.3 -1.0 -2.4
H 2.1 -0.5 -0.0
H 1.0 0.6 1.0
H 0.4 -2.4 0.4
H -1.1 -0.4 1.9
H -1.6 -1.2 0.6
H 0.9 -2.5 2.7
H 1.3 -1.0 2.8
H -1.7 2.5 -1.9
H -0.8 0.6 -0.7
H -0.9 2.9 0.9
H -1.2 4.1 -0.2

23
product, -5.1 kcal/mol relative to the reactant
C 0.5 -1.9 -2.2
N 1.0 -0.8 -1.4
C 1.3 -1.1 -0.0
C 0.1 -1.7 0.8
N -1.1 -0.9 0.8
N 0.6 -1.9 2.1
S 0.1 2.5 -0.1
C -1.0 3.7 -0.1
N -1.2 4.7 0.8
H 0.4 -1.6 -3.2
H -0.4 -2.4 -1.9
H 1.3 -2.7 -2.2
H 2.1 -1.8 -0.0
H 1.6 -0.2 0.5
H -0.2 -2.7 0.4
H -0.9 0.1 1.0
H -1.5 -0.9 -0.1
H -0.1 -2.2 2.7
H 1.0 -1.0 2.5
H -1.8 3.7 -0.9
H 0.3 -0.0 -1.5
H -0.5 4.7 1.5
H -1.9 5.3 0.7

Changing bonds at start, saddle and product (Å; atoms numbered as listed): N2-S7 1.71, 1.84, 3.63; C8-H21 1.09, 1.65, 4.13; N2-H21 2.84, 1.17, 1.01